Calculated relative energies of isomers, kcal/mol (gas phase, electronic energies; best shapes found; ±0.6 kcal/mol)

| isomer | energy |
|---|---|
| CCC[C@H]1CNC[C@H]1C | 0 |
| CC[C@H]1CNC[C@H]1CC | 1 |
| C=NCC(CC)CCC | 12 |

| isomer | energy |
|---|---|
| N#CC(=O)[C@H]1C[C@H](O)CO1 | 0 |
| N#CC(=O)[C@H]1C[C@@H](O)CO1 | 1 |
| N#CC(=O)/C=C/C(O)CO | 5 |

| isomer | energy |
|---|---|
| C[C@H]1[C@@H]2CCP(C2)[C@@H]1O | 0 |
| CCP1C=C[C@H](C)[C@H]1O | 15 |
| C/C=C\CP(C=O)CC | 26 |
| CCP/C=C\C(C)C=O | 28 |

| isomer | energy |
|---|---|
| O[C@]1(c2ccco2)C=C[C@H](C(F)(F)F)O1 | 0 |
| O=C(/C=C\C(O)C(F)(F)F)c1ccco1 | 1 |
| O[C@]1(c2ccco2)C=C[C@@H](C(F)(F)F)O1 | 1 |
| O=C1C=C[C@](O)(C(F)(F)F)[C@H]2C=C[C@H]1O2 | 61 |

| isomer | energy |
|---|---|
| C[C@@]1(Cl)[C@@](C)(N)CC[C@]1(N)F | 0 |
| C[C@]1(N)CCC[C@]1(Cl)[C@@H](N)F | 3 |
| C[C@]1(N)CCN[C@@H](F)[C@]1(C)Cl | 4 |
| C[C@H]1N[C@@H](F)[C@](C)(Cl)[C@@]1(C)N | 4 |
| C[C@@H]1[C@](C)(N)[C@@](C)(Cl)[C@@]1(N)F | 15 |
| C=C[C@](C)(N)[C@@](C)(Cl)[C@@H](N)F | 22 |

| isomer | energy |
|---|---|
| CCC1(F)[BH2-][SH+]C(C)(C=C=O)C1 | 0 |
| CCC(C)(F)[BH-]1[SH+]C1(C)C#CO | 29 |
| CCC(C)(F)[BH2-][SH+]C(C)=C=C=O | 34 |

| isomer | energy |
|---|---|
| O=C(O)C(Cl)CCC[SiH3] | 0 |
| O=COC([SiH3])CCCCl | 13 |
| O[C@H]1O[C@H]([SiH3])CC[C@H]1Cl | 16 |
| O=C[C@H](Cl)CC[C@H](O)[SiH3] | 29 |

| isomer | energy |
|---|---|
| C=CC(O)C(N)=O | 0 |
| NC(=O)/C=C/CO | 2 |
| NC(=O)[C@H]1C[C@@H]1O | 6 |
| NC(=O)CC1CO1 | 11 |
| N=C(O)/C=C/CO | 12 |
| N/C(O)=C/C1CO1 | 31 |
| O=C1NC1CCO | 36 |
| NC1=CC(CO)O1 | 37 |
| NC(O)=C=CCO | 41 |

| isomer | energy |
|---|---|
| CC(C=O)NC(=S)CBr | 0 |
| CCC(=O)SC(=N)CBr | 3 |
| CC(=O)CSC(=N)CBr | 4 |
| CC(C=O)SC(=N)CBr | 11 |
| C=CC(O)SC(=N)CBr | 19 |
| C[C@H]1O[C@H]1SC(=N)CBr | 32 |

| isomer | energy |
|---|---|
| C=CC(F)CC(=O)O | 0 |
| C[C@@H](F)[C@H]1COC1=O | 6 |
| O=C1C[C@@H](F)[C@H]1CO | 23 |
| OC[C@H]1C(O)=C[C@H]1F | 34 |
| O[C@]12C[C@@H](F)[C@H]1CO2 | 38 |